Calculated reaction path (gas phase, no zero-point energy; machine-learned potential, ±6 kJ/mol)

F[C@H]1[C@@H]2CN1ON=CS2 → [O-][N+]12CC(SC=N1)C2F ([1,2] shift of a group)

14
reactant, positions in Å
F 1.4 1.6 0.5
C 0.3 1.3 -0.4
C 0.4 0.0 -1.1
C -1.1 -0.2 -0.7
N -0.9 1.0 0.3
O -0.8 0.6 1.6
N -0.0 -0.5 2.0
C 0.8 -1.1 1.3
S 1.4 -1.2 -0.3
H 0.2 2.2 -1.0
H 0.6 0.0 -2.2
H -1.3 -1.1 -0.2
H -1.8 0.1 -1.5
H 1.3 -1.9 1.9

14
transition state, 81 kJ/mol above the reactant
F 1.3 1.6 0.6
C 0.3 1.4 -0.4
C 0.3 0.0 -1.0
C -1.2 -0.1 -0.7
N -1.0 1.1 0.2
O -1.2 1.1 1.4
N 0.1 -0.9 2.1
C 1.0 -1.4 1.4
S 1.5 -1.2 -0.3
H 0.4 2.3 -1.1
H 0.6 0.0 -2.1
H -1.4 -0.9 -0.0
H -1.8 -0.0 -1.5
H 1.6 -2.2 1.8

14
product, -23 kJ/mol relative to the reactant
F 1.6 1.6 0.4
C 0.4 1.2 -0.2
C 0.4 -0.0 -1.1
C -1.0 -0.3 -0.6
N -0.7 0.6 0.6
O -1.5 1.3 1.2
N 0.0 -0.3 1.6
C 0.9 -1.1 1.2
S 1.5 -1.3 -0.4
H -0.0 2.1 -0.7
H 0.6 0.1 -2.2
H -1.3 -1.3 -0.4
H -1.8 0.3 -1.1
H 1.4 -1.8 1.9

Changing bonds at start, saddle and product (Å; atoms numbered as listed): O6–N7 1.39, 2.46, 2.32; N5–N7 2.49, 3.03, 1.52